Computed activation energies (gas phase, no zero-point energy; closed-shell steps only; from a machine-learned potential)

{"reactant": "CCC(=O)OC[SiH2]C", "reactions_kcal_mol": [{"product": "CC[C@@H]1OC[Si@@H](C)O1", "barrier": 49.2, "error": 0.6}, {"product": "CC[C@@H]1OC[Si@H](C)O1", "barrier": 51.6, "error": 0.6}, {"product": "CCC=O.C[SiH]1CO1", "barrier": 64.8, "error": 0.6}, {"product": "C/C=C(/O)OC[SiH2]C", "barrier": 75.2, "error": 0.6, "type": "[1,3] hydrogen shift"}, {"product": "C=[SiH]C.CCC(=O)O", "barrier": 82.2, "error": 0.6}, {"product": "CCC(=O)C[SiH2]CO", "barrier": 86.4, "error": 0.6}]}

---

{"reactant": "C[O-]", "reactions_kcal_mol": [{"product": "[CH2-]O", "barrier": 57.5, "error": 0.2, "type": "[1,2] hydrogen shift"}]}

---

{"reactant": "CC1(Cl)C2=C1OC2", "reactions_kcal_mol": [{"product": "C=C1C(=O)C1(C)Cl", "barrier": 10.2, "error": 0.6, "type": "ring opening"}]}